Lowest calculated barriers found (electronic energies, gas phase; relative to separate molecules; from a machine-learned potential, ±0.8 kcal/mol)

**N=CC=C=CO.O=CC(P)C=O**
  N=CC#C[C@H](O)[C@H](O)[C@@H](P)C=O   ΔE -15.3 kcal/mol, barrier 35.5 kcal/mol  (addition)